Substituent effects on [R]C1=CCC1 with methoxide (hydrogen transfer between molecules), calculated (electronic energies, gas phase; relative to the pair in contact; products in contact; lowest routes found; ±0.5 kcal/mol)

R = bromo: BrC1=CCC1.C[O-] → BrC1=C[CH-]C1.CO

| R | barrier (kcal/mol) | reaction energy (kcal/mol) |
|---|---|---|
| trifluoromethyl | 3 | -3 |
| oxiranyl | 6 | 5 |
| bromo | 7 | 4 |
| H | 10 | 9 |
| dimethylphosphino | 12 | 8 |